Calculated reaction energies (electronic energies, gas phase; products apart, ions in contact; machine-learned potential)

Reactions of CCN(P)SNC
  CCN=S.CNP   ΔE = 30.8 ± 0.5 kcal/mol
  CC[N+]#[PH2].CN[S-]   ΔE = 45.0 ± 2.1 kcal/mol  (dissociation)